Isomers by computed energy, kJ/mol (electronic energies, gas phase; best shapes found; machine-learned potential, ±3 kJ/mol)

isomer,energy
C/C=C1/BNCCN1,0
C=CN/C(BN)=C\C,46
CCC1=[BH-]NCC=[NH+]1,101
B=NCCN/C=C\C,143
C/C=C1/BN[CH-]C[NH2+]1,278

isomer,energy
C=C[C@H]1NC(=O)[C@H]1C#N,0
N#C/C=C1/NC=CCO1,12
C=CC(N)C(=C=O)C#N,58
C=C[C@H]1N=C(O)[C@H]1C#N,66
O=C1C=C=NC/C=C/N1,138